Reactions found by calculation (electronic energies, gas phase; products apart; closed-shell steps only; from a machine-learned potential, ±2 kJ/mol)

C/C(=C/[CH3:1])[S:2][CH:3]=O → CC(C=[CH2:1])=[S:2].O=[CH2:3] (loss of formaldehyde): broken C1-H4, S2-C3; formed C3-H4; activation energy 236 kJ/mol   ΔE = +132 kJ/mol

C/C=[C:1](/[CH3:2])[S:3]C=[O:4] → C(=[S:3])[OH:4].CC=[C:1]=[CH2:2] (fragmentation): broken C1-S3, C2-H5; formed O4-H5; activation energy 276 kJ/mol   ΔE = +164 kJ/mol

C/C=[C:1](/C)[S:2][CH:3]=O → C/C=[CH:1]/C.O=[C:3]=[S:2] (fragmentation): broken C1-S2, C3-H4; formed C1-H4; activation energy 323 kJ/mol   ΔE = -43 kJ/mol